Isomers, calculated energies in kcal/mol (gas phase, electronic energies; best shapes found; machine-learned potential)

isomer,energy
C=C[C@H](C=O)[C@@H](C)/N=C\NC,0.0
C/N=C/N1OC[C@H]2CCC[C@H]21,10.1 ± 0.8
C=C[C@@H]1CON(/C=N/C)[C@@H]1C,29.5 ± 0.8
C=CC(C=C)CO/N=C/NC,40.2 ± 0.8

---

isomer,energy
C/N=C(\C(C)=O)[C@@H](O)[C@H](C)Cl,0.0
CC(=O)[C@H](Cl)N(C)[C@@H](C)C=O,2.2 ± 0.8
C=C[C@H](O)[C@@](Cl)(NC)C(C)=O,4.9 ± 0.8
CC(=O)[C@@]1(Cl)[C@@H](O)[C@H](C)N1C,6.5 ± 0.8
C/C(O)=C(\Cl)N(C)C(C)C=O,10.8 ± 0.8

---

isomer,energy
C=C1CCCC1C,0.0
C=C[C@H]1CC[C@@H]1C,20.1 ± 0.3
C[C@@H]1[C@H]2CC[C@@]12C,27.0 ± 0.3

---

isomer,energy
OP1CCC1,0.0
CCPC=O,16.7 ± 0.3
CC/P=C/O,22.1 ± 0.3
OCP1CC1,25.4 ± 0.3
C=PCCO,26.0 ± 0.3

---

isomer,energy
O=C=CC(=O)C(=O)S,0.0
O=C(O)C#CC(=O)S,20.4 ± 0.6
O=C=C=C(O)C(=O)S,22.1 ± 0.6
O=C(S)C(=O)C#CO,41.6 ± 0.6
O=C(C#CO)C(O)=S,43.1 ± 0.6
OC1=C=C(O)C(=S)O1,50.1 ± 0.6

---

isomer,energy
C=NC(C)(/C=N/N)CC,0.0
CCC(/C=C/NN)=N/C,2.7 ± 0.6
C=C(NN)/C(CC)=N\C,4.4 ± 0.6
C=N/C(=C\C)CCNN,11.1 ± 0.6
C=N[C@@]1(CC)C[C@@H]1NN,17.9 ± 0.6